Isomers, calculated energies in kcal/mol (gas phase, no zero-point energy; best shapes found; ±0.5 kcal/mol)

C=C(C)SC(=O)O  0
CC(=S)COC=O  12
C=C(S)COC=O  16
C=C1COC(O)S1  20
C=C(CO)SC=O  22

CC1CNN=CO1  0
CC1CNN1C=O  13
C=CCN/N=C/O  18

CC(=C/C#N)/C=C/O  0
CC1=CC(=N)/C1=C/O  29
CC1=C(CO)C1C#N  38
C/C(C#CO)=C/C=N  44
CC(=C=CO)C=C=N  45

C=C(C)P(C)F  0
CP1CC1(C)F  26
C=PC(C)(C)F  29